Loss of formaldehyde, calculated reaction energy (electronic energies, gas phase; products apart; closed-shell steps only)

(reaction energy; eV)
C=CC(C)(OC)C(=C)C(=N)Cl>>C=C/C(C)=C(\C)C(=N)Cl.C=O  0.15 ± 0.03
C=CC(C)/C=N/CO>>C=CC(C)C=N.C=O  0.79 ± 0.02
CO[C@]1(C)N=CC[Si@H](C)O1>>C=O.CC1=NCC[SiH](C)O1  0.45 ± 0.03
C=C(F)C(CC)OC>>C=O.CC/C=C(/C)F  0.35 ± 0.02
C[C@H]1C=N[C@H](CO)CO1>>C=O.CC1CN=CCO1  0.97 ± 0.03
CC(N)(Cl)/C(F)=C(/C#N)CO>>C=O.CC(N)(Cl)C(F)=C=C=N  2.45 ± 0.03
C/C(SC=O)=C(\O)CN>>C=C([S-])C(=[OH+])CN.C=O  2.57 ± 0.03
C=C1CC1OCO>>C=O.OCC1=CC1  1.26 ± 0.01
O=CO[C@H]1CCC[C@H]1C=O>>C=O.O=CC1CCCC1=O  1.11 ± 0.02
CN[C@H](N)[C@H](C)CCOC>>C=O.CC[C@@H](C)[C@@H](N)NC  0.41 ± 0.03
C=C(C)P(C)C(CO)NC>>C=C(C)P(C)CNC.C=O  0.86 ± 0.03
CN(C)C(CN)CO>>C=O.CN(C)CCN  0.86 ± 0.02